Isomers, calculated energies in kcal/mol (gas phase, electronic energies; best shapes found; from a machine-learned potential, ±0.6 kcal/mol)

OP1CC(Br)=NCO1 < O=PC/C(Br)=N\CO < OP1CC1(Br)N1CO1
0.0, 31.9, 85.7

CC(=C=O)[SiH2]O < CC#CO[SiH2]O < CC1=C(O)[SiH]1O
0.0, 10.6, 22.4

C[C@@H]1SCC[C@H](O)C1=O < CC1=C(O)C(O)CCS1 < CC1SCCC(O)=C1O < CCSC(C)C(=O)C=O < CC(C=O)SCCC=O < C=C[C@H](O)C(=O)[C@H](C)S < CC(C=O)SC/C=C/O < C[C@@H]1SCC[C@@H]2O[C@]21O
0.0, 10.3, 10.4, 17.6, 18.9, 24.5, 27.0, 53.9

CN[Si](C)(N)SC < CNS[Si](C)(C)N < [CH2-][Si]([NH3+])(NC)SC
0.0, 24.2, 56.3

CC(=O)OCC(C)CCl < C[C@@H]1CO[C@](C)(O)[C@H]1Cl < CC(=O)[C@@H](Cl)[C@H](C)CO < C/C(O)=C(/Cl)C(C)CO < C=C(O)[C@@H](Cl)[C@H](C)CO
0.0, 7.8, 13.3, 21.3, 24.6

O=C1CC(CCl)CO1 < O=C1CC(Cl)CCO1 < O=C1CCC(Cl)CO1 < C=C(Cl)CCC(=O)O < OC1=CCC(Cl)CO1 < O=CCCC(Cl)C=O < O=C=CCC(Cl)CO
0.0, 1.5, 2.2, 4.7, 18.6, 22.2, 30.5